Calculated relative energies of isomers, kJ/mol (electronic energies, gas phase; best shapes found; ±1.5 kJ/mol)

CC1=CP1F  0
CC#CPF  43
CC1=PC1F  116
CC1(F)C=P1  123